Loss of formic acid: 6 computed examples (gas phase, no zero-point energy; products apart; closed-shell steps only; from a machine-learned potential, ±1.8 kJ/mol)

barrier, reaction energy in kJ/mol
CC(N)(CN)OC=O>>CC(=N)CN.O=CO  66  67
CC(N)(CN)OC=O>>C=C(N)CN.O=CO  100  80
CCCC(CC)OC=O>>CC/C=C\CC.O=CO  217  77
CCCC(CC)OC=O>>C/C=C\CCC.O=CO  219  75
CC(=C=S)OC=O>>C=C=C=S.O=CO  255  84
C/C=C/OCC(O)O>>C/C=C/OC.O=CO  350  4